Lowest calculated barriers found (electronic energies, gas phase; products apart; closed-shell steps only)

reaction, barrier, reaction energy (kcal/mol)
C=CC(C)(F)C=C(C)C >> C=C(C)[C@@H]1[C@H](C)[C@]1(C)F  41.3 ± 0.6  +7.3 ± 0.6
C=CC(C)(F)C=C(C)C >> CC1(C)C[C@@H]2[C@H]1[C@]2(C)F  57.2 ± 0.7  +10.0 ± 0.7
C=CC(C)(F)C=C(C)C >> C=C(C)[C@@H]1CC[C@@]1(C)F  61.9 ± 2.1  -2.0 ± 0.6
C=CC(C)(F)C=C(C)C >> C=C=C(C)C=C(C)C.F  64.3 ± 0.6  +22.3 ± 0.6
BC(=O)C(C)=C=C(F)Cl >> CC([BH2-]C#[O+])=C=C(F)Cl  19.0 ± 0.6  -21.4 ± 0.6
BC(=O)C(C)=C=C(F)Cl >> CC(=C=C(F)Cl)C1BO1  42.3 ± 0.6  -17.9 ± 0.6
BC(=O)C(C)=C=C(F)Cl >> CC1=C(C(F)Cl)BC1=O  46.2 ± 0.6  -31.4 ± 0.6
BC(=O)C(C)=C=C(F)Cl >> C=C1C(=[OH+])[BH2-]/C1=C(/F)Cl  59.6 ± 0.7  +3.9 ± 0.6
BC(=O)C(C)=C=C(F)Cl >> BC(=O)C(=C)C#CF.Cl  65.3 ± 0.6  +30.0 ± 0.6
CC1(N)CCCSS1 >> CC(=N)CCCSS  45.6 ± 0.6  +15.0 ± 0.6
CC1(N)CCCSS1 >> C/C(N)=C\CCSS  46.4 ± 0.6  +19.0 ± 0.6
CC1(N)CCCSS1 >> C=CCC(C)(N)[SH]=S  58.0 ± 0.6  +39.4 ± 0.6
CC1(N)CCCSS1 >> CC(N)(S)CCC=S  72.9 ± 2.1  +25.7 ± 0.6
CC1(N)CCCSS1 >> C=C1CCCSS1.N  75.9 ± 0.6  +20.6 ± 0.6
CC1(N)CCCSS1 >> CCCSSC(C)=N  103.9 ± 0.6  +9.5 ± 0.6
C[C@@]1(O)C2=NSC=N[C@@H]21 >> C/C(O)=C1\C=NC=[S+][N-]1  1.3 ± 0.6  -17.2 ± 2.1
C[C@@]1(O)C2=NSC=N[C@@H]21 >> CC(O)(C#N)/C=N/C=S  13.1 ± 0.7  -33.5 ± 0.6
CSC(=N)C1CN(C)C=C1C >> CC1=CCN(C)C1.CSC#N  55.3 ± 0.8  +20.4 ± 0.8
CSC(=N)C1CN(C)C=C1C >> CC1=CN(C)CC1C#N.CS  61.1 ± 0.8  +11.7 ± 0.8
CSC(=N)C1CN(C)C=C1C >> C[C@@H]1[C@@H]2CN(C)[C@H]1CSC2=N  71.1 ± 0.8  -10.4 ± 0.8
CSC(=N)C1CN(C)C=C1C >> C/N=C/C(C)=C(\C)C(=N)SC  81.4 ± 0.8  +6.8 ± 0.8
CSC(=N)C1CN(C)C=C1C >> CSC1=N[C@@]2(C)CN(C)C[C@@H]12  89.3 ± 0.8  +8.5 ± 0.8
N/C=C\C1=C(N)CCC1Cl >> N=C1CCC(Cl)/C1=C/CN  42.6 ± 0.8  +10.9 ± 0.7
N/C=C\C1=C(N)CCC1Cl >> N=C/C=C1\[C@@H](N)CC[C@@H]1Cl  43.3 ± 0.7  +12.2 ± 0.7
N/C=C\C1=C(N)CCC1Cl >> NC/C=C1\C(N)=CCC1Cl  87.8 ± 0.7  +10.5 ± 0.7